Computed barriers for different R in [R]CN=C=O with dimethylamine (addition) (gas phase, no zero-point energy; relative to separate molecules; lowest routes found; machine-learned potential, ±0.7 kcal/mol)

R = acetamido: CC(=O)NCN=C=O.CNC → CC(=O)NC/N=C(/O)N(C)C

R,barrier / kcal/mol,reaction energy / kcal/mol
acetamido,30,-7
mercapto,31,-7
methoxy,31,-5
ethyl,32,-5
isopropyl,32,-6
H,32,-6
methyl,32,-5
oxiranyl,32,-5
methoxymethyl,32,-4
trifluoromethyl,34,-9